Calculated reactions (gas phase, no zero-point energy; reactants and products apart)

reactant: Cl[CH2:1]C#[N:2].[CH2:3]=[PH:4]
product: Cl[CH:1]=C=[N:2][PH:4][CH3:3]
bonds: broken C1–H5; formed N2–P4, H5–C3
barrier: 106 ± 2 kJ/mol
reaction energy: -38 ± 2 kJ/mol

reactant: Cl[CH2:1]C#[N:2].[CH2:3]=[PH:4]
product: Cl[CH:1]=C=[N:2][CH2:3][PH2:4]
bonds: broken C1–H5; formed N2–C3, H5–P4
barrier: 150 ± 2 kJ/mol
reaction energy: 28 ± 2 kJ/mol

reactant: C=[PH:3].ClC[C:1]#[N:2]
product: C=[P:3][C:1](CCl)=[NH:2]
bonds: broken P3–H4; formed C1–P3, N2–H4
barrier: 157 ± 2 kJ/mol
reaction energy: -54 ± 2 kJ/mol

reactant: ClC[C:1]#[N:2].[CH2:3]=[PH:4]
product: ClC[C:1]12[N:2]=[PH:4]1[CH2:3]2
bonds: formed C1–C3, C1–P4, N2–P4
barrier: 186 ± 2 kJ/mol
reaction energy: -80 ± 2 kJ/mol

reactant: C([CH2:1][Cl:3])#[N:2].[CH2:4]=[PH:5]
product: C(=[CH2:1])=[N:2][CH2:4][PH:5][Cl:3]
bonds: broken C1–Cl3; formed N2–C4, Cl3–P5
barrier: 215 ± 9 kJ/mol
reaction energy: -75 ± 2 kJ/mol

reactant: N#C[CH2:1]c1ccc(F)c[cH:2]1.[CH2:3]=[PH:4]
product: N#C/[CH:1]=C1/C=CC(F)=C[CH:2]1[PH:4][CH3:3]
bonds: broken C1–H5; formed C2–P4, H5–C3
barrier: 100 ± 4 kJ/mol
reaction energy: -23 ± 4 kJ/mol

reactant: C=[PH:2].Fc1ccc(CC#[N:1])cc1
product: C=[P:2][NH:1][C]Cc1ccc(F)cc1
bonds: broken P2–H3; formed N1–P2, N1–H3
barrier: 281 ± 9 kJ/mol
reaction energy: 88 ± 4 kJ/mol

reactant: N#CCOc1c[cH:1]cc[cH:2]1.[CH2:3]=[PH:4]
product: N#CCOC1=C[C@@H:1]2C=C[C@H:2]1[CH2:3][PH:4]2
bonds: formed C1–P4, C2–C3
barrier: 75 ± 4 kJ/mol
reaction energy: -37 ± 4 kJ/mol

reactant: N#CCOc1c[cH:1]cc[cH:2]1.[CH2:3]=[PH:4]
product: N#CCOC1=C[C@H:1]2C=C[C@@H:2]1[PH:4][CH2:3]2
bonds: formed C1–C3, C2–P4
barrier: 77 ± 4 kJ/mol
reaction energy: -36 ± 4 kJ/mol

reactant: N#CCO[c:1]1cc[cH:2]cc1.[CH2:3]=[PH:4]
product: N#CCO[C@@:1]12C=C[C@@H:2](C=C1)[PH:4][CH2:3]2
bonds: formed C1–C3, C2–P4
barrier: 79 ± 4 kJ/mol
reaction energy: -25 ± 4 kJ/mol

reactant: C=[PH:3].c1ccc(OC[C:1]#[N:2])cc1
product: C=[P:3]/[N:2]=[CH:1]/COc1ccccc1
bonds: broken P3–H4; formed C1–H4, N2–P3
barrier: 202 ± 4 kJ/mol
reaction energy: -69 ± 4 kJ/mol

reactant: C([CH3:1])#[N:2].[CH2:3]=[PH:4]
product: C(=[CH2:1])=[N:2][PH:4][CH3:3]
bonds: broken C1–H5; formed N2–P4, H5–C3
barrier: 118 ± 2 kJ/mol
reaction energy: -26 ± 1 kJ/mol

reactant: C([CH3:1])#[N:2].[CH2:3]=[PH:4]
product: C(=[CH2:1])=[N:2][CH2:3][PH2:4]
bonds: broken C1–H5; formed N2–C3, H5–P4
barrier: 160 ± 2 kJ/mol
reaction energy: 40 ± 1 kJ/mol

reactant: C=[PH:3].C[C:1]#[N:2]
product: C=[P:3][C:1](C)=[NH:2]
bonds: broken P3–H4; formed C1–P3, N2–H4
barrier: 171 ± 2 kJ/mol
reaction energy: -31 ± 1 kJ/mol

reactant: C[C:1]#[N:2].[CH2:3]=[PH:4]
product: C[C:1]12[N:2]=[PH:4]1[CH2:3]2
bonds: formed C1–C3, C1–P4, N2–P4
barrier: 197 ± 2 kJ/mol
reaction energy: -55 ± 1 kJ/mol

reactant: C=[PH:3].C[C:1]#[N:2]
product: C=[P:3]/[N:2]=[CH:1]/C
bonds: broken P3–H4; formed C1–H4, N2–P3
barrier: 221 ± 2 kJ/mol
reaction energy: -50 ± 2 kJ/mol

reactant: N#C[CH3:1].[CH2:2]=[PH:3]
product: N#C[CH2:1][PH:3][CH3:2]
bonds: broken C1–H4; formed C1–P3, H4–C2
barrier: 289 ± 1 kJ/mol
reaction energy: -117 ± 2 kJ/mol

reactant: CC(C)(C)[CH2:1]C#[N:2].[CH2:3]=[PH:4]
product: CC(C)(C)[CH:1]=C=[N:2][PH:4][CH3:3]
bonds: broken C1–H5; formed N2–P4, H5–C3
barrier: 119 ± 3 kJ/mol
reaction energy: -26 ± 3 kJ/mol

reactant: CC(C)(C)[CH2:1]C#[N:2].[CH2:3]=[PH:4]
product: CC(C)(C)[CH:1]=C=[N:2][CH2:3][PH2:4]
bonds: broken C1–H5; formed N2–C3, H5–P4
barrier: 152 ± 3 kJ/mol
reaction energy: 38 ± 3 kJ/mol

reactant: C=[PH:3].CC(C)(C)C[C:1]#[N:2]
product: C=[P:3]/[N:2]=[CH:1]/CC(C)(C)C
bonds: broken P3–H4; formed C1–H4, N2–P3
barrier: 220 ± 3 kJ/mol
reaction energy: -45 ± 3 kJ/mol

reactant: CC(=O)NC[C:1]#[N:2].[PH3:3]
product: CC(=O)NC[C:1](=[NH:2])[PH2:3]
bonds: broken P3–H4; formed C1–P3, N2–H4
barrier: 227 ± 2 kJ/mol
reaction energy: -37 ± 2 kJ/mol

reactant: C[C:2](=O)[NH:1]CC#N.[PH3:3]
product: C[C:2](=O)[PH2:3].N#CC[NH2:1]
bonds: broken N1–C2, P3–H4; formed N1–H4, C2–P3
barrier: 241 ± 2 kJ/mol
reaction energy: 56 ± 2 kJ/mol

reactant: C[C:1](NCC#N)=[O:2].[PH3:3]
product: C[CH:1](NCC#N)[O:2][PH2:3]
bonds: broken P3–H4; formed C1–H4, O2–P3
barrier: 276 ± 2 kJ/mol
reaction energy: -13 ± 2 kJ/mol

reactant: CC(=O)[NH:3]C[C:1]#[N:2].[PH3:4]
product: C/C([O-])=[N:3]/C[C:1](=[NH:2])[PH3+:4]
bonds: broken N3–H5; formed C1–P4, N2–H5
barrier: 280 ± 2 kJ/mol
reaction energy: 263 ± 2 kJ/mol

reactant: CS(=O)(=O)C[C:1]#[N:2].[PH3:3]
product: CS(=O)(=O)C[C:1](=[NH:2])[PH2:3]
bonds: broken P3–H4; formed C1–P3, N2–H4
barrier: 227 ± 2 kJ/mol
reaction energy: -42 ± 2 kJ/mol

reactant: C[S:1](=O)(CC#N)=[O:2].[PH3:3]
product: C[S:1](=O)(CC#N)([OH:2])[PH2:3]
bonds: broken P3–H4; formed S1–P3, O2–H4
barrier: 253 ± 2 kJ/mol
reaction energy: 194 ± 2 kJ/mol

reactant: C[S:1](=O)(CC#N)=[O:2].[PH3:3]
product: C[SH:1](=O)(CC#N)[O:2][PH2:3]
bonds: broken P3–H4; formed S1–H4, O2–P3
barrier: 311 ± 2 kJ/mol
reaction energy: 182 ± 2 kJ/mol

reactant: CSC[C:1]#[N:2].[PH3:3]
product: CSC[C:1](=[NH:2])[PH2:3]
bonds: broken P3–H4; formed C1–P3, N2–H4
barrier: 221 ± 2 kJ/mol
reaction energy: -30 ± 2 kJ/mol